Retro-[4+2] cycloaddition, calculated reaction energy and barrier (gas phase, electronic energies; products apart; closed-shell steps only)

(reaction energy, barrier; kcal/mol)
- CC1(C)C=C=C(Cl)OC1=N → CC(C)=CC#CCl.N=C=O: -14.4 ± 0.7, 38.9 ± 0.7
- NCC1=C=NCCC1 → C=C.C=NC#CCN: 28.0 ± 0.6, 49.2 ± 0.6
- ON1SC=NCC1Br → C=NC=S.O/N=C\Br: 23.2 ± 0.6, 46.3 ± 0.6
- CC1=CNC(C(C)Br)=NO1 → CC(=O)C=N.CC(Br)C#N: -17.1 ± 0.7, 24.1 ± 0.7
- NCC1=C=NCCC1 → C=C.C=C(C#N)CN: -14.8 ± 0.6, 25.1 ± 0.6
- CC1=CNC(C(C)Br)=NO1 → C#CC.CC(Br)C(=N)N=O: 65.0 ± 2.1, 87.2 ± 0.8